Lowest calculated barriers found (gas phase, electronic energies; products apart; closed-shell steps only)

From O=[N+]([O-])C1C=C1c1ccc(Cl)cc1
1. O=NOC1(c2ccc(Cl)cc2)C=C1; Ea = 35.7 ± 0.9 kcal/mol, ΔE = 8.4 ± 0.9 kcal/mol  ([2,3] sigmatropic shift)
2. [O-][n+]1cc(-c2ccc(Cl)cc2)co1; Ea = 52.2 ± 2.2 kcal/mol, ΔE = -32.5 ± 0.9 kcal/mol  ([1,3] shift of a group)

From CC1C=C1c1ccc(C(F)(F)F)cc1
1. C=CC(=C)c1ccc(C(F)(F)F)cc1; Ea = 72.0 ± 1.0 kcal/mol, ΔE = -29.5 ± 1.0 kcal/mol

From C[Si](C)(C)C1C=C1N
1. C[Si](C)(C)/C=C\[C]N; Ea = 30.3 ± 0.6 kcal/mol, ΔE = 0.7 ± 0.6 kcal/mol  (ring opening)
2. C[Si](C)(C)/C=C\C=N; Ea = 72.4 ± 0.6 kcal/mol, ΔE = -34.1 ± 0.6 kcal/mol
3. C[Si](C)(C)C1CC1=N; Ea = 74.1 ± 0.6 kcal/mol, ΔE = -18.0 ± 0.6 kcal/mol  ([1,3] hydrogen shift)
4. C[Si](C)(C)C1(N)C=C1; Ea = 76.8 ± 0.6 kcal/mol, ΔE = 5.0 ± 0.6 kcal/mol  ([1,3] shift of a group)
5. C[SiH](C)C.N=C1C=C1; Ea = 78.7 ± 0.6 kcal/mol, ΔE = 29.4 ± 0.6 kcal/mol

From CS(=O)(=O)C1C=C1O
1. CS(=O)(O)=CC=C=O; Ea = 21.4 ± 0.6 kcal/mol, ΔE = 6.2 ± 0.6 kcal/mol
2. CS(=O)O.O=C1C=C1; Ea = 29.3 ± 0.6 kcal/mol, ΔE = 14.6 ± 0.6 kcal/mol
3. CS(=O)(=O)/C=C\[C]O; Ea = 31.6 ± 0.6 kcal/mol, ΔE = 17.5 ± 0.6 kcal/mol  (ring opening)
4. CS(=O)(=O)/C=C/[C]O; Ea = 33.8 ± 0.6 kcal/mol, ΔE = 14.0 ± 0.6 kcal/mol  (ring opening)
5. CS(=O)O.OC1=C=C1; Ea = 48.5 ± 0.6 kcal/mol, ΔE = 45.9 ± 0.6 kcal/mol
6. CS(=O)(=O)CC=C=O; Ea = 61.4 ± 0.6 kcal/mol, ΔE = -38.7 ± 0.6 kcal/mol
7. C=S(=O)(O)C1C=C1O; Ea = 63.0 ± 0.6 kcal/mol, ΔE = 46.2 ± 0.6 kcal/mol  ([1,3] hydrogen shift)

From C1=C([C@@H]2CO2)[C@@H]1Cc1ccccc1
1. C=C1C=CC=C[C@H]1C1([C@@H]2CO2)C=C1; Ea = 52.5 ± 0.6 kcal/mol, ΔE = 32.3 ± 0.5 kcal/mol  ([3,3] sigmatropic shift)

From OCCC1C=C1CCl
1. ClC[C@@H]1[C@H]2CCO[C@@H]12; Ea = 42.7 ± 0.6 kcal/mol, ΔE = -32.0 ± 0.6 kcal/mol
2. ClC[C@@]12C[C@@H]1CCO2; Ea = 46.4 ± 0.6 kcal/mol, ΔE = -34.2 ± 0.6 kcal/mol
3. C=O.CC1C=C1CCl; Ea = 94.4 ± 0.6 kcal/mol, ΔE = 19.8 ± 0.6 kcal/mol  (loss of formaldehyde)

From N#Cc1ccc(C2C=C2)cc1
1. N#CC1=C[C@@H]2C3=C[C@H]1[C@H]1[C@@H]3[C@H]12; Ea = 100.0 ± 2.1 kcal/mol, ΔE = 77.6 ± 2.2 kcal/mol

From C#CCC1=CC1C(C)=O
1. C#CC=C=C/C=C(\C)O; Ea = 52.9 ± 0.4 kcal/mol, ΔE = -10.2 ± 0.4 kcal/mol
2. C#CC[C@@]12CC(=O)[C@@H]1C2; Ea = 59.3 ± 2.1 kcal/mol, ΔE = -19.0 ± 0.4 kcal/mol
3. C#C/C=C\C=C/C(C)=O; Ea = 63.1 ± 0.4 kcal/mol, ΔE = -34.9 ± 0.4 kcal/mol
4. C#C/C=C\C=C\C(C)=O; Ea = 64.8 ± 0.4 kcal/mol, ΔE = -36.9 ± 0.4 kcal/mol
5. C#CCC1=CC1C(=C)O; Ea = 68.2 ± 0.4 kcal/mol, ΔE = 14.3 ± 0.4 kcal/mol  ([1,3] hydrogen shift)

From SC1=CC1CCl
1. S[C]/C=C\CCl; Ea = 29.6 ± 0.4 kcal/mol, ΔE = 13.4 ± 0.4 kcal/mol  (ring opening)
2. C=CC=C=S.Cl; Ea = 33.1 ± 0.4 kcal/mol, ΔE = -12.6 ± 0.4 kcal/mol  (loss of hydrogen chloride)
3. S=C=CCCCl; Ea = 51.8 ± 0.4 kcal/mol, ΔE = -27.6 ± 0.4 kcal/mol
4. SC1=CCC1Cl; Ea = 52.6 ± 0.4 kcal/mol, ΔE = -23.6 ± 0.4 kcal/mol
5. C=C/C(S)=C\Cl; Ea = 61.4 ± 0.4 kcal/mol, ΔE = -29.6 ± 0.4 kcal/mol
6. S=C1C=C1CCl.[H][H]; Ea = 65.3 ± 0.4 kcal/mol, ΔE = 27.9 ± 0.4 kcal/mol  (loss of hydrogen)

From CC(=O)C1=CC1P(C)C
1. C.CP(C)C1=CC1=C=O; Ea = 83.3 ± 0.6 kcal/mol, ΔE = 36.8 ± 0.6 kcal/mol  (loss of methane)

From COc1ccc(C2C=C2)cc1
1. C1=CC1c1ccccc1.C=O; Ea = 107.2 ± 0.5 kcal/mol, ΔE = 9.8 ± 0.5 kcal/mol  (loss of formaldehyde)

From SC1=CC1
1. C=C[C]S; Ea = 25.9 ± 0.3 kcal/mol, ΔE = 12.7 ± 0.3 kcal/mol  (ring opening)
2. [CH2-]C1=C[SH+]1; Ea = 43.7 ± 2.0 kcal/mol, ΔE = 30.1 ± 0.3 kcal/mol  ([1,3] shift of a group)
3. C=CC=S; Ea = 48.6 ± 0.4 kcal/mol, ΔE = -34.2 ± 0.3 kcal/mol
4. CC=C=S; Ea = 49.9 ± 0.3 kcal/mol, ΔE = -31.1 ± 0.3 kcal/mol
5. S=C1C=C1.[H][H]; Ea = 63.7 ± 0.3 kcal/mol, ΔE = 25.3 ± 0.3 kcal/mol  (loss of hydrogen)
6. C#CCS; Ea = 65.2 ± 2.0 kcal/mol, ΔE = -15.1 ± 0.3 kcal/mol
7. SC1C=C1; Ea = 90.8 ± 0.4 kcal/mol, ΔE = 2.6 ± 0.3 kcal/mol  ([1,3] hydrogen shift)